Isomers by computed energy, kcal/mol (gas phase, no zero-point energy; best shapes found; ±0.6 kcal/mol)

isomer,energy
N#CCc1ccc[nH]1,0
N#C/C=C1/C=CCN1,11
N#CCC1=NCC=C1,13
N#CCC1C=CC=N1,15
N=C1CC12C=CC=N2,51
N#C[CH-]C1=CC=C[NH2+]1,53

---

isomer,energy
C=CCCNC(=O)C=C,0
C=NC1=CCC(C)CO1,7
C1CN2[C@H]3C[C@@H]1CO[C@H]32,16
C1=C2NCCC(C1)CO2,30
OCC1CC=C=NCC1,31

---

isomer,energy
O=C(C#CF)/C(S)=C/Br,0
O=C(C#CF)C(=S)CBr,4
OC1(C#CF)S/C1=C\Br,22
O[C@]1(C#CF)C(=S)[C@H]1Br,37

---

isomer,energy
CCCBC(C)C(C)=O,0
CC(=O)C(C)BC(C)C,0
C=C(O)C(C)BC(C)C,13